Calculated reactions, lowest barriers found (gas phase, no zero-point energy; reactants and products apart; closed-shell steps only)

From C1CNSC1.CC(=O)C(C)=O

| product | barrier (kcal/mol) | reaction energy (kcal/mol) |
|---|---|---|
| CC(=O)C(C)(O)N1CCCS1 | 27.9 ± 0.8 | -15.3 ± 0.8 |

* * *

From BC(O)C(=S)C(O)=C=C

| product | barrier (kcal/mol) | reaction energy (kcal/mol) |
|---|---|---|
| BC1OCC=C(O)C1=S | 79.6 ± 0.6 | -21.1 ± 0.6 |

* * *

From C[C@H]1S[C@@H](CN)[C@]1(C)F

| product | barrier (kcal/mol) | reaction energy (kcal/mol) |
|---|---|---|
| C=C1[C@@H](C)S[C@H]1CN.F | 62.1 ± 0.6 | 19.0 ± 0.6 |
| CC1=C(C)C(CN)S1.F | 64.5 ± 0.6 | 14.6 ± 0.6 |
| CC1=C(CN)SC1C.F | 64.6 ± 0.6 | 17.0 ± 0.6 |
| C=C(F)C(CN)SCC | 106.3 ± 0.7 | 11.0 ± 0.6 |
| C=N.C[C@H]1SC[C@]1(C)F | 109.5 ± 0.7 | 23.6 ± 0.6 |

* * *

From CC(O)C1=COC1

| product | barrier (kcal/mol) | reaction energy (kcal/mol) |
|---|---|---|
| C=C(C=O)C(C)O | 28.9 ± 0.3 | -29.5 ± 0.3 |
| C#CC(C)O.C=O | 80.2 ± 0.3 | 20.1 ± 0.3 |

* * *

From C=NNC(C)C1=N[SH+][BH2-]C1=S

| product | barrier (kcal/mol) | reaction energy (kcal/mol) |
|---|---|---|
| C=[NH+]NC(C)C1=NS[BH2-]C1=S | 23.9 ± 0.8 | 3.9 ± 0.8 |
| C=NNC(C)c1n[sH+][bH-]c1S | 37.6 ± 0.8 | -5.3 ± 0.8 |
| BS/N=C(\C=S)C(C)NN=C | 41.9 ± 0.8 | 1.0 ± 0.8 |
| C=NNC(C)C1=[NH+]S[BH2-]C1=S | 45.9 ± 0.8 | -12.8 ± 0.8 |
| CC1N=NCC12N[SH+][BH2-]C2=S | 53.3 ± 0.8 | -10.8 ± 0.8 |
| C=NNC(C)C1=C2S[BH-]2[SH+]N1 | 82.7 ± 2.1 | 21.5 ± 0.8 |

* * *

From C=NC(=C)C(=O)C(C)F

| product | barrier (kcal/mol) | reaction energy (kcal/mol) |
|---|---|---|
| C=[NH+]C(=C)/C([O-])=C(/C)F | 54.9 ± 0.7 | 45.6 ± 2.1 |
| CC1=NCO/C1=C(\C)F | 64.7 ± 0.7 | -15.2 ± 0.6 |
| C=NC(=C)/C(O)=C(/C)F | 69.8 ± 0.6 | 6.4 ± 0.6 |
| C=C1NCCC(F)C1=O | 95.1 ± 0.6 | -17.3 ± 0.6 |

* * *

From [SiH3]C1CC=CO1

| product | barrier (kcal/mol) | reaction energy (kcal/mol) |
|---|---|---|
| C1=CO[SiH2]CC1 | 54.2 ± 0.4 | -44.1 ± 0.4 |
| C1C[C@@H]2O[C@H]1[SiH2]2 | 60.7 ± 2.0 | 7.2 ± 0.4 |
| O=C/C=C\C[SiH3] | 62.5 ± 0.4 | -6.0 ± 0.4 |
| O/C=C\CC=[SiH2] | 66.5 ± 0.4 | 23.6 ± 0.4 |

* * *

From C=C1CC2CN1CNC2=S

| product | barrier (kcal/mol) | reaction energy (kcal/mol) |
|---|---|---|
| CC1=[N+]2CN=C([S-])C(C1)C2 | 63.4 ± 0.8 | 45.4 ± 0.7 |
| C=C1CSC2=CCN1CN2 | 70.1 ± 2.1 | 44.4 ± 0.7 |